Calculated start, saddle point and product (gas phase, no zero-point energy; machine-learned potential, ±3 kJ/mol)

C=C(C)c1ccc(N(C)C)o1 → CC1=C2OC(N(C)C)=CC2C1 (ring closure (ring of 4))

Reactant (Å):
C 0.15 -1.76 -0.46
C -0.50 -1.07 -1.53
C -0.48 0.25 -1.23
O 0.15 0.43 -0.01
C 0.53 -0.80 0.42
C -0.99 1.46 -1.87
C -1.12 2.68 -1.00
C -1.32 1.47 -3.16
N 1.26 -0.83 1.59
C 0.78 0.04 2.66
C 1.57 -2.17 2.04
H 0.30 -2.82 -0.36
H -0.95 -1.51 -2.41
H -1.52 3.51 -1.58
H -0.15 2.97 -0.59
H -1.78 2.48 -0.15
H -1.73 2.36 -3.62
H -1.18 0.60 -3.79
H -0.15 -0.33 3.11
H 1.54 0.10 3.43
H 0.60 1.04 2.26
H 2.23 -2.10 2.90
H 2.09 -2.70 1.25
H 0.68 -2.73 2.33

Transition state (Å), 238 kJ/mol above it:
C 0.07 -1.38 -0.60
C -0.84 -0.53 -1.36
C -0.79 0.72 -0.66
O -0.17 0.58 0.57
C 0.37 -0.68 0.53
C -0.90 1.73 -1.56
C -1.19 3.19 -1.44
C -0.68 0.94 -2.76
N 1.12 -1.01 1.62
C 0.73 -0.46 2.91
C 1.54 -2.40 1.67
H 0.32 -2.41 -0.77
H -1.76 -0.92 -1.78
H -1.94 3.48 -2.18
H -0.30 3.79 -1.63
H -1.57 3.43 -0.45
H -1.29 1.07 -3.66
H 0.34 0.64 -2.97
H -0.17 -0.94 3.31
H 1.55 -0.60 3.61
H 0.54 0.61 2.80
H 2.25 -2.52 2.49
H 2.04 -2.66 0.74
H 0.70 -3.08 1.82

Product (Å), at +166 kJ/mol:
C 0.00 -1.18 -0.61
C -1.04 -0.42 -1.38
C -1.01 0.81 -0.56
O -0.58 0.62 0.74
C 0.15 -0.57 0.59
C -0.84 1.71 -1.54
C -0.53 3.16 -1.63
C -0.81 0.58 -2.57
N 0.93 -0.87 1.68
C 0.33 -0.63 2.98
C 1.63 -2.13 1.57
H 0.43 -2.14 -0.85
H -1.99 -0.96 -1.47
H -1.29 3.69 -2.21
H 0.43 3.32 -2.12
H -0.49 3.61 -0.64
H -1.56 0.58 -3.36
H 0.19 0.47 -3.01
H -0.45 -1.36 3.21
H 1.11 -0.71 3.74
H -0.09 0.37 3.02
H 2.31 -2.22 2.41
H 2.21 -2.16 0.65
H 0.94 -2.99 1.58

Changing bonds at start, saddle and product (Å; atoms numbered as listed): C2–C8 3.13, 2.04, 1.58